Calculated reaction path (gas phase, electronic energies; ±0.6 kcal/mol)

C/C=C(/C)B(C)NC → C.C/C=C(/C)B=NC (loss of methane)

Reactant (Å):
C 1.96 -0.56 1.10
C 1.58 -0.47 -0.34
C 0.42 0.00 -0.83
C 0.23 0.08 -2.32
B -0.74 0.58 0.06
C -1.22 2.07 -0.16
N -1.39 -0.20 1.01
C -1.18 -1.60 1.33
H 2.89 -0.03 1.29
H 2.13 -1.60 1.40
H 1.19 -0.14 1.75
H 2.34 -0.80 -1.05
H -0.68 -0.44 -2.63
H 0.12 1.12 -2.65
H 1.07 -0.36 -2.86
H -1.64 2.19 -1.16
H -0.39 2.78 -0.10
H -1.99 2.39 0.56
H -2.13 0.23 1.55
H -0.75 -1.73 2.32
H -2.12 -2.15 1.28
H -0.49 -2.02 0.60

Transition state (Å), 79 kcal/mol above it:
C 2.07 -0.71 0.92
C 1.65 -0.43 -0.49
C 0.46 0.04 -0.89
C 0.21 0.31 -2.36
B -0.69 0.27 0.14
C -1.45 1.93 -0.05
N -1.36 -0.33 1.14
C -1.21 -1.66 1.67
H 2.99 -0.18 1.15
H 2.28 -1.78 1.05
H 1.31 -0.42 1.63
H 2.41 -0.61 -1.25
H -0.68 -0.22 -2.71
H 0.04 1.37 -2.54
H 1.06 -0.00 -2.96
H -1.76 1.89 -1.10
H -0.58 2.56 0.09
H -2.28 2.41 0.49
H -1.76 0.97 0.77
H -0.86 -1.62 2.70
H -2.17 -2.18 1.67
H -0.50 -2.26 1.09

Product (Å), at 26 kcal/mol:
C 2.78 -1.13 0.66
C 2.03 -0.57 -0.51
C 0.70 -0.58 -0.65
C 0.04 0.01 -1.87
B -0.20 -1.20 0.42
C -1.71 3.51 -0.80
N -0.95 -1.70 1.28
C -1.79 -2.27 2.26
H 3.40 -0.36 1.12
H 3.46 -1.93 0.34
H 2.11 -1.53 1.41
H 2.63 -0.13 -1.30
H -0.57 -0.73 -2.39
H -0.62 0.83 -1.60
H 0.79 0.39 -2.57
H -1.91 3.25 -1.84
H -0.69 3.86 -0.71
H -2.40 4.28 -0.49
H -1.85 2.63 -0.18
H -1.60 -1.84 3.24
H -2.84 -2.11 2.01
H -1.62 -3.35 2.33

Bond lengths, start to saddle to product (Å; atoms in order): B5–C6 1.58, 1.84, 5.09; N7–H19 1.01, 1.40, 4.65; C6–H19 2.67, 1.30, 1.09